Easiest reactions found, calculated (electronic energies, gas phase; products apart; from a machine-learned potential)

product, barrier, reaction energy (kJ/mol)

CC#C[C@@H]1C[C@@H]1Cl
CC#C/C=C\CCl	203 ± 9	-47 ± 2
CC1=C=CC(Cl)C1	275 ± 9	95 ± 9
C=C=C=CCCCl	328 ± 2	7 ± 2
C=C=C=CC(C)Cl	333 ± 2	0 ± 2
CC#CC1C=C1.Cl	344 ± 2	174 ± 2

* * *

C=CCC(C)OC(C)=O
C=C/C=C/C.CC(=O)O	206 ± 2	52 ± 2
C=CCC=C.CC(=O)O	216 ± 2	80 ± 2
C=C/C=C\C.CC(=O)O	218 ± 2	57 ± 2
C=CC.C=COC(C)=O	266 ± 2	113 ± 2
C=CCC(C)=O.CC=O	280 ± 2	114 ± 2
C=C1OCCCC(C)O1	283 ± 2	74 ± 2
C[C@@H]1OCC=C[C@@H](C)O1	304 ± 2	83 ± 2
C=C=O.C=CCC(C)O	325 ± 2	165 ± 2